Calculated start, saddle point and product (gas phase, no zero-point energy; machine-learned potential, ±0.6 kcal/mol)

C[C@H]1COB[C@@H](C)[C@@H]1O → CC1=CC(C)COB1.O (loss of water)

Start (Å)
C -1.5 1.1 -1.9
C -1.0 0.1 -0.9
B -1.9 0.1 0.4
O -1.4 -0.0 1.6
C -0.0 -0.1 1.9
C 0.8 -0.6 0.7
C 2.3 -0.6 1.0
C 0.4 0.2 -0.5
O 1.3 -0.1 -1.6
H -1.4 2.1 -1.6
H -2.5 0.9 -2.2
H -0.9 1.0 -2.8
H -1.2 -0.9 -1.3
H -3.1 0.1 0.3
H 0.3 0.9 2.1
H 0.1 -0.7 2.7
H 0.5 -1.6 0.5
H 2.6 0.5 1.2
H 2.5 -1.1 1.9
H 2.9 -1.0 0.2
H 0.7 1.3 -0.3
H 1.0 -0.9 -2.0

Saddle point (Å), 64.4 kcal/mol above the start
C -1.3 1.6 -1.7
C -1.0 0.5 -0.7
B -1.9 0.1 0.4
O -1.5 -0.3 1.6
C -0.1 -0.2 1.9
C 0.8 -0.7 0.8
C 2.2 -0.6 1.1
C 0.4 0.2 -0.5
O 0.5 -0.9 -1.8
H -2.4 1.6 -1.9
H -1.1 2.6 -1.3
H -0.7 1.4 -2.6
H -0.6 -0.6 -1.5
H -3.1 0.1 0.3
H 0.1 -0.8 2.8
H 0.1 0.9 2.2
H 0.4 -1.7 0.5
H 2.5 -1.3 1.9
H 2.8 -1.0 0.2
H 2.6 0.4 1.4
H 1.2 0.9 -0.8
H 0.8 -1.8 -1.6

Product (Å), 5.7 kcal/mol from the start
C -1.2 1.6 -1.6
C -0.8 0.8 -0.5
B -1.8 0.2 0.6
O -1.4 -0.3 1.7
C -0.0 -0.2 2.1
C 0.9 -0.5 0.9
C 2.3 -0.2 1.3
C 0.5 0.4 -0.3
O -0.0 -2.0 -2.4
H -2.0 1.1 -2.2
H -1.7 2.6 -1.3
H -0.4 1.8 -2.3
H -0.3 -1.3 -1.9
H -3.0 0.2 0.4
H 0.2 -0.9 2.9
H 0.2 0.8 2.4
H 0.8 -1.5 0.6
H 2.6 -0.8 2.1
H 3.0 -0.4 0.4
H 2.5 0.8 1.6
H 1.2 0.6 -1.0
H -0.9 -2.4 -2.7

Changing bonds at start, saddle and product (Å; atoms numbered as listed): C2–H13 1.10, 1.47, 2.54; C8–O9 1.42, 1.78, 3.25; O9–H13 2.61, 1.22, 0.96


CC(=O)SCCC#N → C=CC#N.CC(O)=S

Start (Å)
C -1.7 1.2 -1.8
C -0.5 0.4 -1.2
O -0.1 -0.6 -1.7
S 0.2 1.2 0.2
C 1.4 -0.0 0.6
C 0.9 -1.3 1.2
C 0.2 -1.0 2.5
N -0.3 -0.8 3.5
H -1.6 2.3 -1.6
H -2.6 0.9 -1.3
H -1.7 1.0 -2.9
H 2.1 0.5 1.3
H 1.9 -0.3 -0.3
H 1.7 -2.0 1.4
H 0.1 -1.7 0.6

Saddle point (Å), 51.2 kcal/mol above the start
C -1.5 1.2 -1.9
C -0.7 0.6 -0.9
O -0.9 -0.6 -0.6
S 0.5 1.6 -0.1
C 1.6 0.0 1.1
C 1.0 -1.3 1.1
C 0.3 -1.7 2.2
N -0.4 -2.1 3.1
H -1.2 2.3 -2.1
H -2.5 1.2 -1.7
H -1.3 0.7 -2.9
H 1.5 0.6 2.0
H 2.5 0.2 0.6
H 1.5 -2.0 0.5
H -0.2 -1.0 0.1

Product (Å), 25.3 kcal/mol from the start
C -1.7 1.6 -2.2
C -0.7 1.2 -1.1
O -0.9 -0.0 -0.7
S 0.4 2.2 -0.4
C 1.8 -0.6 1.4
C 1.4 -1.8 1.4
C 0.4 -2.3 2.4
N -0.3 -2.7 3.2
H -1.5 2.7 -2.4
H -2.7 1.5 -1.8
H -1.5 1.0 -3.0
H 1.5 0.1 2.2
H 2.5 -0.3 0.6
H 1.7 -2.6 0.7
H -0.3 -0.2 -0.0

Bond lengths, start to saddle to product (Å; atoms in order): S4–C5 1.80, 2.20, 3.65; C6–H15 1.09, 1.53, 2.71; O3–H15 2.52, 1.10, 0.97


CPC(C)(C)SC(C)C → C=C(C)PC.CC(C)S

Start (Å)
C 2.6 -0.8 -1.9
P 2.5 -1.3 -0.2
C 1.0 -0.3 0.5
C 0.8 -0.7 1.9
C 1.3 1.2 0.3
S -0.5 -0.8 -0.5
C -1.8 0.3 0.1
C -3.0 -0.5 0.3
C -2.0 1.5 -0.9
H 3.1 -1.6 -2.5
H 1.6 -0.7 -2.4
H 3.1 0.1 -2.0
H 1.8 -2.5 -0.3
H 1.8 -0.5 2.5
H 0.0 -0.2 2.4
H 0.7 -1.8 2.1
H 2.3 1.4 0.9
H 1.4 1.5 -0.7
H 0.6 1.8 0.8
H -1.4 0.7 1.1
H -3.8 0.2 0.6
H -3.3 -0.9 -0.6
H -2.9 -1.2 1.0
H -2.8 2.1 -0.5
H -1.1 2.1 -1.0
H -2.3 1.1 -1.9

Saddle point (Å), 64.9 kcal/mol above the start
C 2.9 -1.4 -1.2
P 2.6 -1.7 0.5
C 1.5 -0.4 1.0
C 0.5 -0.6 2.1
C 1.7 1.0 0.5
S -0.4 -0.0 -1.4
C -1.8 0.7 -0.5
C -2.9 -0.4 -0.2
C -2.4 1.9 -1.2
H 3.5 -2.3 -1.6
H 2.0 -1.3 -1.8
H 3.5 -0.5 -1.4
H 1.6 -2.7 0.4
H 1.0 -0.4 3.1
H -0.3 0.1 2.0
H 0.1 -1.6 2.1
H 2.7 1.2 0.1
H 1.0 1.0 -0.4
H 1.4 1.8 1.2
H -1.4 1.1 0.5
H -3.7 0.0 0.3
H -3.2 -0.8 -1.2
H -2.4 -1.2 0.3
H -3.2 2.3 -0.7
H -1.6 2.6 -1.4
H -2.7 1.6 -2.2

Product (Å), 17.4 kcal/mol from the start
C 3.4 -0.4 -1.2
P 2.9 -1.0 0.5
C 1.7 0.3 1.0
C 0.8 -0.2 2.2
C 1.6 1.5 0.5
S -0.9 -1.3 -1.2
C -2.1 -0.2 -0.3
C -3.5 -0.9 -0.5
C -2.1 1.2 -0.9
H 3.9 -1.2 -1.6
H 2.6 -0.2 -1.8
H 4.1 0.4 -1.1
H 2.0 -2.0 0.2
H 1.4 -0.4 3.0
H 0.2 0.6 2.5
H 0.2 -1.0 1.9
H 2.3 1.8 -0.3
H 0.1 -0.5 -0.9
H 0.9 2.2 0.9
H -1.9 -0.2 0.7
H -4.3 -0.3 0.1
H -3.8 -0.9 -1.5
H -3.5 -1.9 -0.1
H -2.9 1.8 -0.3
H -1.2 1.7 -0.8
H -2.4 1.2 -1.9

Bond lengths, start to saddle to product (Å; atoms in order): C3–S6 1.82, 3.05, 3.76; C5–H18 1.09, 1.19, 2.85; S6–H18 2.96, 1.98, 1.34